Calculated reaction path (electronic energies, gas phase; ±0.4 kcal/mol)

C=C(C)CC(O)(O)C1CO1 → C=C(C)C.O=C(O)C1CO1

Start (Å)
C -0.5 0.5 -0.2
O 0.5 1.4 -0.1
O -0.8 0.3 -1.5
C -0.1 -0.8 0.5
C -1.8 1.1 0.4
C -2.1 2.5 0.3
O -1.6 2.0 1.5
C 1.1 -1.5 -0.1
C 2.4 -1.0 0.3
C 0.9 -2.5 -1.0
H 0.4 1.9 0.8
H -0.1 -0.4 -1.9
H -1.0 -1.5 0.5
H 0.1 -0.6 1.6
H -2.6 0.4 0.5
H -3.1 2.8 0.3
H -1.4 3.1 -0.3
H 3.2 -1.6 -0.2
H 2.5 0.0 0.1
H 2.5 -1.1 1.4
H 1.7 -3.0 -1.5
H -0.1 -2.8 -1.2

Saddle point (Å), 38.7 kcal/mol above the start
C -0.5 0.6 -0.4
O 0.6 1.5 -0.2
O -0.6 0.1 -1.6
C -0.1 -0.9 0.8
C -1.7 1.0 0.2
C -2.1 2.5 0.2
O -1.6 1.8 1.4
C 1.0 -1.5 0.1
C 2.4 -1.0 0.4
C 0.7 -2.1 -1.1
H 0.4 1.9 0.7
H 0.2 -1.1 -1.6
H -1.0 -1.4 0.8
H 0.1 -0.4 1.7
H -2.5 0.3 0.3
H -3.1 2.8 0.3
H -1.4 3.1 -0.2
H 3.1 -1.7 -0.1
H 2.5 0.0 0.0
H 2.6 -1.0 1.5
H 1.5 -2.5 -1.7
H -0.2 -2.7 -1.1

Product (Å), -2.7 kcal/mol from the start
C -0.3 1.3 -1.0
O 0.7 1.9 -0.5
O -0.4 0.8 -2.0
C -0.1 -1.4 1.2
C -1.5 1.3 -0.0
C -2.1 2.6 0.4
O -1.3 1.8 1.3
C 0.8 -1.6 0.3
C 2.2 -1.0 0.4
C 0.5 -2.3 -1.0
H 0.5 2.1 0.4
H 0.6 -1.7 -1.9
H -1.1 -1.8 1.1
H 0.1 -0.8 2.1
H -2.2 0.4 -0.1
H -3.1 2.7 0.6
H -1.6 3.5 -0.0
H 2.9 -1.8 0.3
H 2.4 -0.3 -0.5
H 2.3 -0.5 1.3
H 1.2 -3.1 -1.1
H -0.5 -2.7 -1.0

Changing bonds at start, saddle and product (Å; atoms numbered as listed): C1-C4 1.54, 1.89, 3.46; O3-H12 0.96, 1.38, 2.62; C10-H12 2.49, 1.26, 1.09


CCC1=C(F)C1F → CCC1=CC1(F)F ([1,3] shift of a group)

Start (Å)
C -0.2 -1.8 -0.0
C -0.1 -0.6 0.9
C 0.2 0.7 0.2
C 0.8 1.8 0.0
F 1.7 2.6 0.5
C -0.2 1.5 -0.9
F -1.4 2.2 -0.9
H 0.8 -1.9 -0.5
H -0.9 -1.6 -0.8
H -0.4 -2.7 0.5
H 0.6 -0.8 1.7
H -1.1 -0.5 1.4
H -0.0 1.2 -2.0

Saddle point (Å), 44.6 kcal/mol above the start
C -0.3 -1.9 -0.1
C -0.0 -0.7 0.9
C 0.4 0.5 0.1
C 0.7 1.9 0.0
F 1.3 2.9 0.6
C 0.2 1.3 -1.1
F -1.2 2.6 -0.3
H 0.6 -2.1 -0.6
H -1.0 -1.6 -0.8
H -0.6 -2.7 0.5
H 0.7 -0.9 1.6
H -0.9 -0.4 1.4
H -0.1 1.3 -2.1

Product (Å), -11.6 kcal/mol from the start
C -0.3 -1.9 -0.1
C -0.2 -0.6 0.8
C 0.1 0.6 0.0
C 0.3 2.0 0.0
F 1.5 2.6 0.5
C 0.2 1.2 -1.1
F -0.7 2.9 0.4
H 0.6 -2.0 -0.7
H -1.1 -1.7 -0.8
H -0.5 -2.8 0.5
H 0.7 -0.8 1.5
H -1.1 -0.5 1.4
H 0.2 1.1 -2.2

Changing bonds at start, saddle and product (Å; atoms numbered as listed): C6-F7 1.39, 2.05, 2.46; C4-F7 2.44, 2.05, 1.36